Calculated reaction energies (gas phase, electronic energies; reactants and products apart; closed-shell steps only; machine-learned potential)

Start: C/C(=C\CC(=O)O)c1ccc(Cl)cc1

| product | reaction energy (kcal/mol) | kind |
|---|---|---|
| C=CC(=C)c1ccc(Cl)cc1.O=CO | +28.6 ± 1.0 | loss of formic acid |
| C/C=C(\C)c1ccc(Cl)cc1.O=C=O | -5.5 ± 1.0 | loss of carbon dioxide |

* * *

Start: C=C/C=C\OC.S

| product | reaction energy (kcal/mol) | kind |
|---|---|---|
| C/C=C\C(S)OC | -15.3 ± 0.5 | addition |
| COC/C=C\CS | -12.1 ± 0.5 | addition |
| C=CCC(S)OC | -17.1 ± 0.5 | addition |
| C/C=C/C(S)OC | -18.4 ± 0.5 | addition |
| CO/C=C\CCS | -17.1 ± 0.5 | addition |
| COC/C=C/CS | -14.4 ± 0.5 | addition |

* * *

Start: C=C/C=C\C(C)(C)C.C=COC

| product | reaction energy (kcal/mol) | kind |
|---|---|---|
| CO[C@H]1CC=C[C@H](C(C)(C)C)C1 | -41.4 ± 0.5 | [4+2] cycloaddition |